Calculated barriers for different R in [R]C=C with phosphaethene (addition) (electronic energies, gas phase; relative to separate molecules; lowest routes found; ±0.5 kcal/mol)

R = bromo: C=CBr.C=P → C=PCCBr

| R | barrier relative to R = H (kcal/mol) | reaction energy (kcal/mol) |
|---|---|---|
| 4-pyridyl | -5.2 | -25.6 |
| trimethylsilyl | -4.1 | -27.6 |
| vinyl | -2.9 | -23.4 |
| bromo | -1.8 | -30.0 |
| difluoromethyl | -0.9 | -29.7 |
| aminomethyl | -0.7 | -27.4 |
| H | 0.0 | -29.4 |
(R = H: 29.7 kcal/mol)